Computed reactions, easiest found (gas phase, electronic energies; relative to separate molecules; products apart, ions in contact; closed-shell steps only)

CS[C@@H](N)[C@@]1(O)CO1
* CSC(N)C(=O)CO, Ea = 165 ± 2 kJ/mol   ΔE = -84 ± 2 kJ/mol
* CS/C(N)=C(/O)CO, Ea = 209 ± 2 kJ/mol   ΔE = -51 ± 2 kJ/mol
* CS.N=CC1(O)CO1, Ea = 230 ± 2 kJ/mol   ΔE = 81 ± 2 kJ/mol
* CSCN.O=C1CO1, Ea = 376 ± 2 kJ/mol   ΔE = 73 ± 2 kJ/mol
CC([O-])(F)c1ccc(Cl)cc1
* CC(=O)c1ccc(Cl)cc1.[F-], Ea = 20 ± 3 kJ/mol   ΔE = -15 ± 3 kJ/mol
COC(C)(C=O)NC/C=N/O
* C/C(=C\O)NC/C=N/O.C=O, Ea = 204 ± 3 kJ/mol   ΔE = 81 ± 3 kJ/mol
* COC(C)(C=O)NCC#N.O, Ea = 262 ± 3 kJ/mol   ΔE = -129 ± 3 kJ/mol
* CO/C(C)=N\C/C=N/O.[C-]#[O+].[H][H], Ea = 301 ± 3 kJ/mol   ΔE = 88 ± 3 kJ/mol
* C=CN=O.COC(C)(N)C=O, Ea = 302 ± 3 kJ/mol   ΔE = 116 ± 3 kJ/mol
C=NCSN.Cc1nc[nH]c1N
* CC1=N[C@@H]2N[C@@]1(N)CN2CSN, Ea = 129 ± 4 kJ/mol   ΔE = -8 ± 4 kJ/mol
* C=C1N=CNC1(N)N(C)CSN, Ea = 175 ± 4 kJ/mol   ΔE = -9 ± 4 kJ/mol
C=C(C)SCBr.N=C(N)CS
* CC(C)(NC(=N)CS)SCBr, Ea = 157 ± 3 kJ/mol   ΔE = -76 ± 3 kJ/mol
* CC(CNC(=N)CS)SCBr, Ea = 206 ± 3 kJ/mol   ΔE = -64 ± 3 kJ/mol
* CC(C)(/N=C(\N)CS)SCBr, Ea = 231 ± 4 kJ/mol   ΔE = -72 ± 3 kJ/mol
* C=C(CNC(N)CS)SCBr, Ea = 232 ± 3 kJ/mol   ΔE = -6 ± 3 kJ/mol
C#CCC1=C(OC)ON1
* C#CCC(=N)C(=O)OC, Ea = 60 ± 3 kJ/mol   ΔE = -333 ± 3 kJ/mol
CC#CC1=CNCC1(C)Cl
* C=C(Cl)CNC=C=C=CC, Ea = 273 ± 3 kJ/mol   ΔE = 134 ± 3 kJ/mol
* CC=C=C1C=NCC1(C)Cl, Ea = 380 ± 3 kJ/mol   ΔE = -7 ± 3 kJ/mol
* CC#C[C@@]12CNC[C@]1(Cl)C2, Ea = 383 ± 9 kJ/mol   ΔE = 68 ± 3 kJ/mol
* CC#CC1=C(C)C(Cl)NC1, Ea = 408 ± 9 kJ/mol   ΔE = -9 ± 3 kJ/mol
CONN.O=COC1CN1
* CONN[C@@H](O)O[C@H]1CN1, Ea = 181 ± 3 kJ/mol   ΔE = -6 ± 3 kJ/mol
* CONN[C@@H](O)O[C@@H]1CN1, Ea = 184 ± 3 kJ/mol   ΔE = -13 ± 3 kJ/mol
BP1CC1=O.N=C[C@@H]1C[C@H]1N
* N=CCC(C=N)C1=[O+][BH2-]PC1, Ea = 67 ± 3 kJ/mol   ΔE = -234 ± 3 kJ/mol
C#C/C(=C/C)C(C)N
* C=C=C=CC.CC=N, Ea = 236 ± 2 kJ/mol   ΔE = 117 ± 2 kJ/mol
* C=C=C=CC.C=CN, Ea = 271 ± 2 kJ/mol   ΔE = 129 ± 2 kJ/mol
* CCC1=C=CNC1C, Ea = 370 ± 2 kJ/mol   ΔE = 79 ± 2 kJ/mol
C/C(N)=C(\C=N)C=O
* C=C(N)/C(C=O)=C\N, Ea = 135 ± 2 kJ/mol   ΔE = 43 ± 2 kJ/mol
* CC(N)C1=CNC1=O, Ea = 428 ± 9 kJ/mol   ΔE = 112 ± 2 kJ/mol
CS/C(=N\CCl)NC(C)C
* CS/C(=N\C(C)C)NCCl, Ea = 198 ± 3 kJ/mol   ΔE = 8 ± 3 kJ/mol
* CC(C)N=C=NCCl.CS, Ea = 215 ± 3 kJ/mol   ΔE = 99 ± 3 kJ/mol
* C.CC(C)NC(=S)/N=C/Cl, Ea = 282 ± 3 kJ/mol   ΔE = 16 ± 3 kJ/mol
* C.CC(C)NC(=S)/N=C\Cl, Ea = 283 ± 3 kJ/mol   ΔE = 22 ± 3 kJ/mol
* C.C/C=N/C(=N/CCl)SC, Ea = 403 ± 3 kJ/mol   ΔE = 82 ± 3 kJ/mol